Ring opening: 14 computed examples (gas phase, electronic energies; closed-shell steps only)

(barrier, reaction energy; kJ/mol)
- CC1(C)OC2OC2=C(N)N1N → CC1(C)OC=C([O-])C(N)=[N+]1N: 15 ± 3, -181 ± 3
- N#CC1=NCOC=C1 → C=N/C(C#N)=C\C=O: 81 ± 2, 30 ± 2
- COC1=C(C)CO1 → C=C(C)C(=O)OC: 92 ± 1, -185 ± 1
- C[C@H]1C[C@H](NCN)OC1=S → CC(C/C=[NH+]/CN)C(=O)[S-]: 103 ± 3, 82 ± 3
- O[C@H]1C=C[C@H]1S → O/C=C/C=C\S: 123 ± 2, -53 ± 2
- [SiH3]NC1=CCC1 → C=CC(=C)N[SiH3]: 148 ± 2, -35 ± 2
- C=C(C)SC1NO1 → C=C(C)S/C=[NH+]/[O-]: 149 ± 2, -38 ± 2
- C=C1C(NN)=CC1O → C=C=C(/C=C/O)NN: 149 ± 2, 38 ± 2
- CC1=C(Cl)[C@H](C)[C@@H]1C → C/C=C(C)\C(Cl)=C\C: 158 ± 2, -18 ± 2
- CC1=C(Cl)[C@H](C)[C@@H]1C → C/C=C(C)/C(Cl)=C\C: 158 ± 2, -12 ± 2
- C[C@H]1SC[C@@H]2N=C12 → CC1[C]N=CCS1: 184 ± 9, 45 ± 2
- C=C1C(=O)C[Si@H]2S[C@@H]12 → C=C1[CH-][S+]=[SiH]CC1=O: 188 ± 9, 130 ± 9
- CNC1(C)C=CN=C1N → CN/C(C)=C\C=N\[C]N: 209 ± 3, 153 ± 3
- CP1CC(O)=CO1 → C=C(O)[CH-]/[O+]=P\C: 242 ± 9, 178 ± 9